Calculated reactions, lowest barriers found (electronic energies, gas phase; products apart; closed-shell steps only)

{
 "reactant": "C=C(ON)C1=CCC1C",
 "reactions_kcal_mol": [
  {
   "product": "C=C/C(=C/C)C(=C)ON",
   "barrier": 35.2,
   "reaction_energy": -5.5,
   "error": 0.6,
   "type": "ring opening"
  },
  {
   "product": "C[C@H]1C[C@H]2CC(ON)=C21",
   "barrier": 57.0,
   "reaction_energy": 30.6,
   "error": 0.6,
   "type": "ring closure (ring of 4)"
  },
  {
   "product": "C=C=C1CCC1C.N=O",
   "barrier": 65.1,
   "reaction_energy": 40.9,
   "error": 0.7
  }
 ]
}

* * *

{
 "reactant": "CCC(CCN)(NC)SNC",
 "reactions_kcal_mol": [
  {
   "product": "C/C=C(\\CCN)SNC.CN",
   "barrier": 77.5,
   "reaction_energy": 19.7,
   "error": 0.8,
   "type": "loss of methylamine"
  },
  {
   "product": "CC.CNS/C(=C\\CN)NC",
   "barrier": 108.1,
   "reaction_energy": 19.6,
   "error": 2.1,
   "type": "loss of ethane"
  }
 ]
}

* * *

{
 "reactant": "C=C=C(C)[C@H](PC)[C@H](O)Br",
 "reactions_kcal_mol": [
  {
   "product": "Br.C=C=C(C)C(C=O)PC",
   "barrier": 26.3,
   "reaction_energy": 13.5,
   "error": 0.7,
   "type": "loss of hydrogen bromide"
  },
  {
   "product": "C=C[C@@]1(C)[C@@H]([C@H](O)Br)P1C",
   "barrier": 37.7,
   "reaction_energy": -13.2,
   "error": 2.1
  },
  {
   "product": "CP[C@H]1C(C)=C(C)O[C@@H]1Br",
   "barrier": 58.8,
   "reaction_energy": -29.8,
   "error": 0.7
  },
  {
   "product": "C=C1O[C@H](Br)[C@@H](PC)[C@H]1C",
   "barrier": 68.2,
   "reaction_energy": -23.7,
   "error": 0.7
  }
 ]
}